[1,5] hydrogen shift: 6 computed examples (gas phase, electronic energies; from a machine-learned potential, ±3 kJ/mol)

barrier, reaction energy in kJ/mol
C=C=C(Cl)/C(C)=N\CC>>C=C/C(Cl)=C(C)\N=C/C  99  -81
C=C(C)/C(F)=C(\S)OC>>COC(=S)C(F)=C(C)C  73  -78
Cc1cc(O)[nH]c1C>>CC1=CC(O)=NC1C  192  -3
C/C=N\C(=N)SC(C)=N>>C=C/N=C(\N)SC(C)=N  196  -2
BC(=C=C)C1=CN1>>B/C(C=C)=C1C=N\1  143  -152
C[C@@H]1NCC2=C(N)[C@@H]21>>C[C@@H]1[NH2+]CC2=C([NH-])[C@@H]21  156  120